Calculated reaction energies (gas phase, no zero-point energy; products apart; ±1.5 kJ/mol)

reactant: C#C[C@H](O)O[C@H](C)CC
product: C#CC=O.CCC(C)O
reaction energy: +52 kJ/mol

reactant: C#C[C@H](O)O[C@H](C)CC
product: C#C.CCC(C)OC=O
reaction energy: -10 kJ/mol

reactant: C#C[C@H](O)O[C@H](C)CC
product: C=C1[C@H](C)[C@@H](C)O[C@H]1O
reaction energy: -150 kJ/mol

reactant: C#C[C@H](O)O[C@H](C)CC
product: C=C1O[C@@H]1O[C@H](C)CC
reaction energy: +5 kJ/mol